Dissociation: 5 computed examples (gas phase, no zero-point energy; products in contact; closed-shell steps only)

barrier, reaction energy in kcal/mol
NSOCC(N)(Br)NO → NSOC/C(N)=[NH+]/O.[Br-]: 10.0 ± 0.7, -4.7 ± 0.7
C=C(C)C(Nc1cccs1)C(=O)O → C=C(C)/C=C(\[O-])O.N=C1C=CC=[S+]1: 47.7 ± 2.2, 46.5 ± 2.2
CSC(Nc1cccs1)C(=O)O → CS/C=C(/[O-])O.N=C1C=CC=[S+]1: 49.2 ± 2.4, 47.3 ± 2.2
CSC(N[Si](C)(C)C)C(=O)O → C[S-].C[Si](C)(C)/[NH+]=C/C(=O)O: 51.0 ± 2.1, 43.1 ± 0.8
CC(N=N)ON → CC=[N+]=N.N[O-]: 52.0 ± 2.0, 44.7 ± 2.0